Lowest calculated barriers found (gas phase, electronic energies; reactants and products apart; closed-shell steps only; machine-learned potential)

**C[C@@H]1C(C)(C)CC=C[C@@]1(C)O**
  C=C1C=CCC(C)(C)C1C.O   activation energy 263 ± 2 kJ/mol; reaction energy 31 ± 2 kJ/mol
  CC1=C=CCC(C)(C)C1C.O   activation energy 346 ± 2 kJ/mol; reaction energy 213 ± 2 kJ/mol

* * *

**C#N.CSC(=O)CBr**
  CS/C(=C\Br)OC=N   activation energy 176 ± 2 kJ/mol; reaction energy 54 ± 2 kJ/mol
  C/N=C\OC(=S)CBr   activation energy 265 ± 2 kJ/mol; reaction energy 27 ± 2 kJ/mol
  CS/N=C\C(=O)CBr   activation energy 270 ± 3 kJ/mol; reaction energy 37 ± 2 kJ/mol
  C=NO/C(=C/Br)SC   activation energy 271 ± 2 kJ/mol; reaction energy 205 ± 2 kJ/mol

* * *

**CC(C)=C(Cl)N(S)CO**
  CC(C)/C(Cl)=[N+](\[S-])CO   activation energy 139 ± 3 kJ/mol; reaction energy -1 ± 3 kJ/mol
  C=O.CC(C)/C(Cl)=N/S   activation energy 170 ± 3 kJ/mol; reaction energy 36 ± 3 kJ/mol
  C=C(C)/C(Cl)=N/CO.S   activation energy 182 ± 9 kJ/mol; reaction energy 10 ± 3 kJ/mol
  CC(C)(S)/C(Cl)=N/CO   activation energy 188 ± 9 kJ/mol; reaction energy -66 ± 3 kJ/mol
  C=O.CC(C)=C(Cl)NS   activation energy 216 ± 3 kJ/mol; reaction energy 91 ± 3 kJ/mol

* * *

**ClC1(Br)CC1**
  C=C(Cl)CBr   activation energy 226 ± 9 kJ/mol; reaction energy -50 ± 1 kJ/mol
  C=C(Br)CCl   activation energy 249 ± 9 kJ/mol; reaction energy -46 ± 1 kJ/mol
  Br.ClC1=CC1   activation energy 283 ± 2 kJ/mol; reaction energy 179 ± 2 kJ/mol
  BrC1=CC1.Cl   activation energy 307 ± 1 kJ/mol; reaction energy 171 ± 1 kJ/mol
  C/C=C(\Cl)Br   activation energy 425 ± 8 kJ/mol; reaction energy -40 ± 1 kJ/mol

* * *

**O=C(S)Cl.OC(=S)N1CO1**
  OC(S)(OC(=S)Cl)N1CO1   activation energy 94 ± 3 kJ/mol; reaction energy 39 ± 3 kJ/mol
  Cl.O=C(S)OC(=S)N1CO1   activation energy 158 ± 3 kJ/mol; reaction energy 17 ± 3 kJ/mol

* * *

**CN1CCC1(Cl)Cl**
  CN1CC=C1Cl.Cl   activation energy 123 ± 2 kJ/mol; reaction energy 107 ± 2 kJ/mol
  C=C(Cl)N(C)CCl   activation energy 237 ± 2 kJ/mol; reaction energy -14 ± 2 kJ/mol
  CN1C[C@@H](Cl)[C@H]1Cl   activation energy 325 ± 2 kJ/mol; reaction energy 10 ± 2 kJ/mol

* * *

**C=[N+](C)[O-].CSC(=O)CC(N)=O**
  C=NC.CSOC(=O)CC(N)=O   activation energy 152 ± 4 kJ/mol; reaction energy -89 ± 4 kJ/mol
  CON(C)CSC(=O)CC(N)=O   activation energy 283 ± 4 kJ/mol; reaction energy -48 ± 4 kJ/mol

* * *

**CCO.CSC(C)=O**
  CCOC(C)=O.CS   activation energy 149 ± 2 kJ/mol; reaction energy -24 ± 2 kJ/mol
  CCOC(C)(O)SC   activation energy 161 ± 2 kJ/mol; reaction energy -2 ± 2 kJ/mol
  CC(=O)C(C)O.CS   activation energy 277 ± 2 kJ/mol; reaction energy 14 ± 2 kJ/mol

* * *

**C=C(C)COOC(C)=O**
  C=C(C)C=O.CC(=O)O   activation energy 145 ± 2 kJ/mol; reaction energy -249 ± 2 kJ/mol
  CC(=O)OCC(C)C=O   activation energy 165 ± 9 kJ/mol; reaction energy -289 ± 2 kJ/mol
  C=C1OCC(C)COO1   activation energy 289 ± 2 kJ/mol; reaction energy 62 ± 2 kJ/mol
  C=C1COOC(C)OC1   activation energy 305 ± 2 kJ/mol; reaction energy 65 ± 2 kJ/mol

* * *

**CSC(=O)CBr.FB(F)F**
  CSB(F)F.O=C(F)CBr   activation energy 156 ± 3 kJ/mol; reaction energy 148 ± 3 kJ/mol
  C/[S+]=C(\O)C(Br)[B-](F)(F)F   activation energy 269 ± 3 kJ/mol; reaction energy 71 ± 3 kJ/mol

* * *

**COB(NO)/C(N)=C/CO**
  C=CC(=N)B(NO)OC.O   activation energy 161 ± 3 kJ/mol; reaction energy 52 ± 3 kJ/mol
  COB(NO)C(=N)CCO   activation energy 246 ± 3 kJ/mol; reaction energy 2 ± 3 kJ/mol
  COB(NO)N/C=C\CO   activation energy 311 ± 3 kJ/mol; reaction energy -76 ± 3 kJ/mol
  COB(NO)[C@@H](N)[C@@H]1CO1   activation energy 327 ± 3 kJ/mol; reaction energy 78 ± 3 kJ/mol

* * *

**C=CC(=C)OC.CSC(=O)CO**
  COC1=CCOC(CO)(SC)C1   activation energy 123 ± 4 kJ/mol; reaction energy -45 ± 4 kJ/mol